Isomers, calculated energies in kJ/mol (gas phase, no zero-point energy; best shapes found; machine-learned potential, ±3 kJ/mol)

isomer,energy
FC(CCl)C[SiH2]Br,0
FCC(Cl)C[SiH2]Br,7
CC(Cl)(CF)[SiH2]Br,8
FCC(CCl)[SiH2]Br,17

isomer,energy
Fc1ccc(CC=C=S)cc1,0
Fc1ccc(CC#CS)cc1,55
Fc1ccc(/C=C\[C]S)cc1,162
F[C@@]12C=C[C@]3(C=C1)CC3=C2S,265